Calculated reactions (gas phase, electronic energies; relative to separate molecules; from a machine-learned potential)

C[N:1]1[O:2][CH2:3][CH:4]1C(=C=O)C#N → C/[N:1]=[CH:4]/C(=C=O)C#N.[O:2]=[CH2:3] (retro-[2+2] cycloaddition): broken N1–O2, C3–C4; activation energy 37 ± 2 kcal/mol

N#C[C:2](C1CON1[CH3:1])=[C:3]=O → N#C[C@@H:2]1[C@@H]2CON2[CH2:1][C:3]1=O (rearrangement): broken C1–H4; formed C1–C3, C2–H4; activation energy 65 ± 1 kcal/mol

CN1[O:1]C[CH:2]1C(=C=O)C#N → CN1[OH+:1]C/[C:2]1=C(/C#N)[C-]=O (hydrogen shift): broken C2–H3; formed O1–H3; activation energy 81 ± 1 kcal/mol

C[Si:1]1([C:2](=O)[NH2:3])CCN1 → C[Si:1]1([NH2:3])CCN1.[O+]#[C-:2] (loss of carbon monoxide): broken Si1–C2, C2–N3; formed Si1–N3; activation energy 34 ± 1 kcal/mol

C[Si]1(C([NH2:1])=[O:2])CCN1 → C[Si]1(C(=[NH:1])[OH:2])CCN1 ([1,3] hydrogen shift): broken N1–H3; formed O2–H3; activation energy 44 ± 1 kcal/mol

C[Si:1]1(C(N)=O)[CH2:2][CH2:3][NH:4]1 → C[Si:1](C(N)=O)=[NH:4].[CH2:2]=[CH2:3] (retro-[2+2] cycloaddition): broken Si1–C2, C3–N4; activation energy 51 ± 1 kcal/mol

C[Si:1]1(C(N)=O)[CH2:2][CH2:3][NH:4]1 → C[Si:1](C(N)=O)=[CH2:2].[CH2:3]=[NH:4] (retro-[2+2] cycloaddition): broken Si1–N4, C2–C3; activation energy 71 ± 1 kcal/mol

CC1=[C:1]([OH:2])[S:3]C=CO1 → CC(O/C=C\[SH:3])=[C:1]=[O:2] (rearrangement): broken C1–S3, O2–H4; formed S3–H4; activation energy 54 ± 1 kcal/mol

CC1=C(O)[S:1][CH:2]=[CH:3][O:4]1 → CC(C(O)=[S:1])=[O:4].[CH:2]#[CH:3] (retro-[4+2] cycloaddition): broken S1–C2, C3–O4; activation energy 55 ± 1 kcal/mol

C[C:1]1=C(O)[S:2][CH:3]=CO1 → C[C:1]1(C(O)=[S:2])OC=[CH:3]1 ([1,3] shift of a group): broken S2–C3; formed C1–C3; activation energy 73 ± 2 kcal/mol

OCC[SiH2:1][Cl:2].[FH:3] → OCC[SiH2:1][F:3].[ClH:2] (exchange): broken Si1–Cl2, F3–H4; formed Si1–F3, Cl2–H4; activation energy 27 ± 1 kcal/mol

OCC[SiH2:1]Cl.[FH:2] → OCC[SiH:1](Cl)[F:2].[H:3][H:4] (exchange): broken Si1–H3, F2–H4; formed Si1–F2, H3–H4; activation energy 33 ± 1 kcal/mol

COC[CH2:2]/N=C(/C)C(C=O)=[CH2:1] → COC/[CH:2]=N/C(C)=C(/C=O)[CH3:1] ([1,5] hydrogen shift): broken C2–H3; formed C1–H3; activation energy 32 ± 1 kcal/mol

CO[CH2:3]C/[N:2]=C(/C)C(C=O)=[CH2:1] → CO[CH:3]1C[N:2]1/C(C)=C(/C=O)[CH3:1] (rearrangement): broken C3–H4; formed C1–H4, N2–C3; activation energy 55 ± 2 kcal/mol

C=C([CH:1]=[O:2])/[C:3](C)=N\[CH2:4]COC → C=C1[CH2:1][O:2][C:3]1(C)/N=[CH:4]/COC (rearrangement): broken C4–H5; formed C1–H5, O2–C3; activation energy 69 ± 1 kcal/mol

CO[CH2:3]C/N=C(/C)[C:2](C=O)=[CH2:1] → CO[C@@H:3]1CN=C(C)[C@H:2](C=O)[CH2:1]1 (rearrangement): broken C3–H4; formed C1–C3, C2–H4; activation energy 84 ± 1 kcal/mol

C1=NCC([OH:3])=[CH:4]1.N=C1C[C:1](=[O:2])N1 → N=C1C[C@@:1]([OH:2])([C@H:4]2C=NCC2=[O:3])N1 (addition): broken O3–H5; formed C1–C4, O2–H5; activation energy 23 ± 1 kcal/mol

C1=NCC([OH:3])=[CH:4]1.O=C1C[C:2](=[NH:1])N1 → O=C1C[C@H:2]([NH:1][C@H:4]2C=NCC2=[O:3])N1 (addition): broken O3–H5; formed N1–C4, C2–H5; activation energy 51 ± 1 kcal/mol

O=C1CC(=[NH:1])N1.O[C:2]1=[CH:3]C=NC1 → O=C1C/C(=[N:1]\[C:2]2(O)CN=C[CH2:3]2)N1 (addition): broken N1–H4; formed N1–C2, H4–C3; activation energy 70 ± 1 kcal/mol

CPC(O)(O)[SH:3].O=[C:2](c1nc(=S)oo1)[NH2:1] → CPC(O)(O)[S:3][C:2](=O)c1nc(=S)oo1.[NH3:1] (exchange): broken N1–C2, S3–H4; formed N1–H4, C2–S3; activation energy 32 ± 1 kcal/mol

CPC(O)(O)[SH:3].O=[C:2](c1nc(=S)oo1)[NH2:1] → CPC(O)(O)[S:3][NH2:1].O=[CH:2]c1nc(=S)oo1 (exchange): broken N1–C2, S3–H4; formed N1–S3, C2–H4; activation energy 81 ± 2 kcal/mol

Cl[SiH2:1]Br.O[CH:3]=[O:2] → O[CH2:3][O:2][SiH:1](Cl)Br (addition): broken Si1–H4; formed Si1–O2, H4–C3; activation energy 31 ± 1 kcal/mol

Br[SiH2:1][Cl:2].O=C[OH:3] → O=C[O:3][SiH2:1]Br.[ClH:2] (exchange): broken Si1–Cl2, O3–H4; formed Si1–O3, Cl2–H4; activation energy 33 ± 1 kcal/mol

Cl[SiH2:1]Br.O=[CH:2][OH:3] → Cl[SiH:1](Br)[OH:3].O=[CH2:2] (exchange): broken Si1–H4, C2–O3; formed Si1–O3, H4–C2; activation energy 42 ± 1 kcal/mol

Cl[SiH2:1]Br.O=C[OH:2] → O=C[O:2][SiH:1](Cl)Br.[H:3][H:4] (exchange): broken Si1–H3, O2–H4; formed Si1–O2, H3–H4; activation energy 44 ± 1 kcal/mol